Isomers by computed energy, kcal/mol (gas phase, no zero-point energy; best shapes found; ±0.3 kcal/mol)

COC(F)(C#N)C#N  0.0
CON=C=C(F)C#N  57.5
CO/N=C1\N2[C]C12F  126.5

---

CC1COCC(=O)C1  0.0
C[C@H]1CO[C@H](C=O)C1  5.6
CC(=O)[C@H]1OC[C@@H]1C  17.1
CC1(C)COC1C=O  22.6
CC(C)COC=C=O  32.4